Computed barriers for different R in [R]CC(=O)SC with nitrone (substitution at oxygen) (gas phase, no zero-point energy; reactants and products apart; lowest routes found; ±0.03 eV)

R = chloromethyl: C=[N+](C)[O-].CSC(=O)CCCl → C=NC.CS(=O)C(=O)CCCl

R,barrier / eV,reaction energy / eV
hydroxy,1.87,-0.28
chloromethyl,2.02,-0.26
ethynyl,2.06,-0.28
amino,2.10,-0.25
methoxy,2.14,-0.20
methoxymethyl,2.23,-0.24